Computed barriers for different R in [R]C=CC=O with hydroxylamine (addition) (gas phase, electronic energies; relative to separate molecules; closed-shell steps only; lowest routes found; machine-learned potential, ±0.03 eV)

R = methylthio: CS/C=C/C=O.NO → CSC(CC=O)ON

R,barrier / eV,reaction energy / eV
2-oxopropyl,1.82,-0.65
methylthio,2.13,-0.44
acetamido,1.89,-0.56
hydroxymethyl,2.05,-0.64
dimethylphosphino,2.05,-0.53
oxiranyl,1.83,-0.62